Calculated reactions (gas phase, electronic energies; relative to the pair in contact)

reaction, barrier (kcal/mol)
C#CCc1ccccc1.C[S-]>>C#C[CH-]c1ccccc1.CS  13.8 ± 0.8
C#CCc1ccccc1.C[S-]>>[CH-]=C(Cc1ccccc1)SC  15.6 ± 0.8
C#CCc1ccccc1.C[S-]>>CS/C=[C-]\Cc1ccccc1  17.5 ± 0.8
C#CCc1ccccc1.C[S-]>>C=C=CSC.[c-]1ccccc1  59.5 ± 0.8
C#CCc1ccccc1.C[S-]>>C#CC/[C-]=C/C=C\C=C\SC  86.2 ± 0.8
C#CSC.C[S-]>>CS/[C-]=C\SC  10.6 ± 0.4
C#CSC.C[S-]>>CS/[C-]=C/SC  12.1 ± 0.5
C#CSC.C[S-]>>C#C[S-].CSC  12.8 ± 0.4
C#CSC.C[S-]>>[CH-]=C(SC)SC  12.8 ± 0.4
C#CSC.C[S-]>>CSSC.[C-]#C  60.2 ± 0.5
C#CCC(C)=O.C[S-]>>C#C/C=C(\C)[O-].CS  7.5 ± 0.6
C#CCC(C)=O.C[S-]>>C#C/C=C(/C)[O-].CS  9.0 ± 0.6
C#CCC(C)=O.C[S-]>>CS/C=[C-]\CC(C)=O  17.3 ± 0.6
C#CCC(C)=O.C[S-]>>C#CCC(=C)[O-].CS  18.2 ± 0.6
C#CCC(C)=O.C[S-]>>[CH-]=C(CC(C)=O)SC  19.4 ± 0.6
C#CC=O.C[S-]>>CSC=C=C[O-]  7.7 ± 0.4
C#CC=O.C[S-]>>CS.[C-]#CC=O  8.6 ± 0.4
C#CC=O.C[S-]>>[CH-]=C(C=O)SC  9.0 ± 0.5
C#CC=O.C[S-]>>CSC=O.[C-]#C  22.3 ± 0.4
C#CC=O.C[S-]>>C#C[CH-]OSC  39.8 ± 0.4
C#CCCl.C[S-]>>C#CCSC.[Cl-]  4.5 ± 0.4
C#CCCl.C[S-]>>C=C=CSC.[Cl-]  8.3 ± 0.4
C#CCCl.C[S-]>>[CH-]=C(CCl)SC  8.5 ± 0.4
C#CCCl.C[S-]>>CS/C=[C-]\CCl  10.4 ± 0.4
C#CCl.C[S-]>>[CH-]=C(Cl)SC  1.3 ± 0.3
C#CCl.C[S-]>>CS/C=[C-]\Cl  1.5 ± 0.3
C#CCl.C[S-]>>CS/C=[C-]/Cl  5.9 ± 0.4
C#CC(F)F.C[S-]>>CS/C=[C-]\C(F)F  8.9 ± 0.5
C#CC(F)F.C[S-]>>[CH-]=C(SC)C(F)F  9.2 ± 0.5
C#CSC.C=[NH2+]>>C[S+]=C=CCN  1.6 ± 0.4
C#CSC.C=[NH2+]>>CSC1=C[NH2+]C1  32.4 ± 0.4
C#CSC.C=[NH2+]>>C=[NH+]/C=C/SC  48.9 ± 0.4